Calculated relative energies of isomers, kcal/mol (gas phase, no zero-point energy; best shapes found; ±0.6 kcal/mol)

isomer,energy
C[C@H]1CCNC[C@@H]1O,0.0
C=C[C@H](C)[C@@H](O)CN,15.2
C[C@H]1[C@H](C)O[C@H]1CN,19.8

isomer,energy
N=CO/C(C=O)=C(/CN)CO,0.0
NC/C(CO)=C1\CON=CO1,31.1
NCC(=C=CONC=O)CO,50.4
NCC(=C=CO/N=C/O)CO,53.2

isomer,energy
S=C1C=CCS1,0.0
S=C/C=C\C=S,27.9
C=C(S)C=C=S,32.6
S=C=CC1CS1,33.5
S=C=CCC=S,35.8
S=C=C=CCS,44.2
SC#CC1CS1,47.0

isomer,energy
N=NCO/C(=N/O)C(N)S,0.0
O/N=C1/OCNNNC1S,10.5
N=NCO/C(=N/O)C([NH3+])[S-],21.2